Easiest reactions found, calculated (gas phase, electronic energies; reactants and products apart; closed-shell steps only; from a machine-learned potential)

# C=C1NC2CN12.CC1(OP)CC1

| product | barrier (kJ/mol) | reaction energy (kJ/mol) | kind |
|---|---|---|---|
| CC1(OPC[C@@H]2N[C@H]3CN23)CC1 | 142 ± 4 | -118 ± 4 | addition |

# C=N[C@@H]1[C@@H](C)[C@H]1/C(O)=C/C

| product | barrier (kJ/mol) | reaction energy (kJ/mol) | kind |
|---|---|---|---|
| C/C=C(\O)[C@H]1CN=C[C@H]1C | 179 ± 3 | -108 ± 3 | [1,3] shift of a group |

# CCC1C(=O)CC1(Cl)Cl

| product | barrier (kJ/mol) | reaction energy (kJ/mol) | kind |
|---|---|---|---|
| C=C(Cl)Cl.CCC=C=O | 223 ± 3 | +125 ± 3 | retro-[2+2] cycloaddition |
| C=C=O.CCC=C(Cl)Cl | 223 ± 3 | +109 ± 3 | retro-[2+2] cycloaddition |
| CCC1C(=O)C=C1Cl.Cl | 239 ± 3 | +68 ± 3 | loss of hydrogen chloride |
| C=C(Cl)C(CC)C(=O)Cl | 269 ± 3 | -38 ± 3 |  |
| C=C.OC1=CC(Cl)(Cl)C1 | 274 ± 3 | +169 ± 3 | loss of ethylene |
| CCC(=C=O)C(C)(Cl)Cl | 325 ± 3 | +7 ± 3 |  |
| CCC1=C(O)CC1(Cl)Cl | 325 ± 3 | +38 ± 3 |  |
| CCC1C(O)=CC1(Cl)Cl | 334 ± 3 | +47 ± 3 |  |
| CCCC(Cl)(Cl)C=C=O | 343 ± 3 | +13 ± 3 |  |

# C=NC(O)O/C(N)=N/C

| product | barrier (kJ/mol) | reaction energy (kJ/mol) | kind |
|---|---|---|---|
| C=NC=O.CNC(N)=O | 46 ± 3 | -18 ± 3 |  |
| CN(C/N=C/O)C(N)=O | 86 ± 3 | -101 ± 3 | [3,3] sigmatropic shift |
| C/N=C(\N)O.C=NC=O | 176 ± 3 | +45 ± 3 |  |
| C/N=C(\N)OC=O.C=N | 181 ± 3 | +58 ± 3 |  |
| C=NC(O)[OH+]C(=N)[N-]C | 246 ± 3 | +203 ± 3 | [1,3] hydrogen shift |

# CCCNS.O=c1occ(O)o1

| product | barrier (kJ/mol) | reaction energy (kJ/mol) | kind |
|---|---|---|---|
| CCCN(S)C1(O)COC(=O)O1 | 186 ± 4 | -134 ± 4 | addition |
| CCCNSC1(O)COC(=O)O1 | 243 ± 4 | -142 ± 4 | addition |
| C[C@@H](CNS)[C@@]1(O)OC=C(O)O1 | 334 ± 4 | -2 ± 4 | addition |

# B[C@@]1(N)CO[C@H]1CC

| product | barrier (kJ/mol) | reaction energy (kJ/mol) | kind |
|---|---|---|---|
| CCC1[BH2-]C(=[NH2+])CO1 | 27 ± 2 | -65 ± 2 | [1,2] shift of a group |

# C/N=C(\F)CN

| product | barrier (kJ/mol) | reaction energy (kJ/mol) | kind |
|---|---|---|---|
| CN/C(F)=C/N | 301 ± 2 | +45 ± 2 | [1,3] hydrogen shift |
| C=N/C(F)=C\N.[H][H] | 361 ± 2 | +160 ± 2 | loss of hydrogen |
| CF.N#CCN | 381 ± 2 | +54 ± 2 | loss of fluoromethane |

# COC(C)N=S.CP(C)OC=N

| product | barrier (kJ/mol) | reaction energy (kJ/mol) | kind |
|---|---|---|---|
| CO/C(C)=N/SNCOP(C)C | 74 ± 9 | -145 ± 9 | addition |
| CCOC.CP(C)O/C=N/N=S | 326 ± 9 | +65 ± 9 |  |

# C=CCC(N)=O.CCN1NP1

| product | barrier (kJ/mol) | reaction energy (kJ/mol) | kind |
|---|---|---|---|
| CCN1NP1CCCC(N)=O | 131 ± 3 | -138 ± 3 | addition |
| C=CCC(N)OP1NN1CC | 171 ± 3 | -71 ± 3 | addition |

# CCC(F)(C#N)N(C)N

| product | barrier (kJ/mol) | reaction energy (kJ/mol) | kind |
|---|---|---|---|
| C=NC(F)(C#N)CC.N | 300 ± 9 | -28 ± 3 | loss of ammonia |
| C=C.CN(N)C(F)=C=N | 331 ± 3 | +276 ± 3 | loss of ethylene |
| CCC1(F)C(=N)NN1C | 368 ± 3 | +49 ± 3 |  |
| CN(N)C1(F)[C]NCC1 | 371 ± 3 | +139 ± 3 |  |
| CCC1(F)C(=N)CN1N | 418 ± 3 | +63 ± 3 |  |

# CC(=O)F.OC(Cl)CBr

| product | barrier (kJ/mol) | reaction energy (kJ/mol) | kind |
|---|---|---|---|
| CC(=O)OC(Cl)CBr.F | 157 ± 3 | -21 ± 3 |  |

# CC[C@@]1(C)CS[C@H]1O

| product | barrier (kJ/mol) | reaction energy (kJ/mol) | kind |
|---|---|---|---|
| CCC(C)(C=O)CS | 172 ± 2 | -19 ± 2 |  |
| C=C(C)CC.OC=S | 267 ± 2 | +59 ± 2 | retro-[2+2] cycloaddition |
| CCC(C)(C)C(O)=S | 304 ± 9 | -60 ± 2 |  |
| CCC(C)CSC=O | 346 ± 2 | -46 ± 2 |  |